Calculated reactions, lowest barriers found (gas phase, electronic energies; from a machine-learned potential)

Reactions of CC1=CN(C)C(S)C1

| product | barrier (kcal/mol) | reaction energy (kcal/mol) | kind |
|---|---|---|---|
| CC1=C[NH+](C)C([S-])C1 | 27.1 ± 0.6 | +18.2 ± 0.6 | [1,3] hydrogen shift |
| C[C@@H]1C=[N+](C)[C@@H]([S-])C1 | 27.5 ± 0.6 | +13.9 ± 0.6 | [1,4] hydrogen shift |
| CN1C[C@@]2(C)C[C@@H]1S2 | 65.0 ± 2.2 | +7.8 ± 0.6 |  |